Isomers, calculated energies in kcal/mol (gas phase, no zero-point energy; best shapes found; from a machine-learned potential)

isomer,energy
CP1C=COC(C)(C)N1,0.0
CC(C)=NP(C)CC=O,4.0 ± 0.6
CC(C)=NP(C)/C=C\O,7.8 ± 0.6
C=C(C)O/C=C\P(C)N,19.8 ± 0.6

---

isomer,energy
C=C(F)C(N)(N)CC(=O)S,0.0
CC(N)(N)C1(F)COC1=S,9.4 ± 0.7
N=C(N)C[C@@]1(S)OC[C@@H]1F,12.4 ± 0.7
NC1(N)CC(=S)C1(F)CO,15.9 ± 0.7
NC1(N)C[C@@]2(S)OC[C@@]12F,28.5 ± 0.7

---

isomer,energy
F[C@@H]1C=C[C@H](O[SiH3])ON1,0.0
C=CC(O[SiH3])O/N=C/F,11.2 ± 0.6
O=NC(F)C/C=C/O[SiH3],19.8 ± 0.6

---

isomer,energy
BrS/N=C1/CCCO1,0.0
O=CCC/C(Br)=N\S,12.2 ± 2.1
BrC1=NSOCCC1,14.8 ± 2.1
S=NC1(Br)CCCO1,29.7 ± 2.1
C=CCO/C(Br)=N\S,30.2 ± 2.1

---

isomer,energy
O=C1NB[C@@H]2CN=C[C@H]12,0.0
C=NCC1=CBNC1=O,22.3 ± 0.6
C=N[C@@H]1[C@H]2BNC(=O)[C@H]21,25.0 ± 0.6
C=NC/C=C/BN=C=O,34.0 ± 0.7
C=[NH+]/C=C1\C=[BH-]NC1=O,37.4 ± 0.7
B=NC(=O)C(=C)CN=C,54.0 ± 0.6
C=NCC1=CBN=C1O,54.7 ± 0.6

---

isomer,energy
CN[C@@H]1COC[C@H](C)[C@H]1C,0.0
CN[C@H](C)[C@H](C)[C@@H](C)C=O,1.2 ± 0.7
C/N=C/[C@H](C)[C@@H](C)COC,15.0 ± 0.7

---

isomer,energy
CC(=O)C(O)NC=N,0.0
C[C@@]1(O)N=CN[C@H]1O,0.2 ± 0.6
CC(O)(C=O)/N=C\N,5.1 ± 0.6

---

isomer,energy
CC(O)C1=C(O)CCCC1,0.0
CCCCC(=C=O)C(C)O,18.8 ± 0.4
C=CC[C@@H](O)C(=C)[C@@H](C)O,27.8 ± 0.4
C=CC[C@@H](O)C(=C)[C@H](C)O,30.1 ± 0.4

---

isomer,energy
O=C1O[C@@H]2C[C@H]1CS2,0.0
C=C(CC=S)C(=O)O,18.1 ± 0.6
O=C=C1CSC(O)C1,27.6 ± 0.6
OC1=C2CSC(C2)O1,60.5 ± 0.6

---

isomer,energy
C=C(CC(=S)C(C)CO)O[SiH3],0.0
CC(=O)CC(=S)C(C)([SiH3])CO,8.4 ± 0.8
C[C@@]1([SiH3])COC[C@H](O)CC1=S,16.0 ± 0.8
C[C@@]1([SiH3])COC[C@@H](O)CC1=S,16.5 ± 0.8
C=C(O)CC(=S)C(C)([SiH3])CO,19.4 ± 0.8
CC([SiH3])(CO)C1(S)CC(=O)C1,22.2 ± 0.8
C=C(O)/C=C(/S)C(C)([SiH3])CO,29.3 ± 0.8